C=CCF with 6 partners: lowest computed barriers found (gas phase, no zero-point energy; reactants and products apart)

barrier and reaction energy in kcal/mol
borane → BF.C=CC   12.6 ± 0.4   -56.7 ± 0.4
phenol → C[C@H](CF)[C@@H]1C=CC=CC1=O   33.8 ± 0.8   -6.8 ± 0.8
boron trifluoride → FCC(F)CB(F)F   34.2 ± 0.6   15.2 ± 0.6
formic acid → CC(CF)OC=O   34.3 ± 0.5   -18.7 ± 0.5
N,N-dimethylvinylamine → CC(C/C=C\F)N(C)C   36.9 ± 0.7   -20.7 ± 0.6
silane → FCCC[SiH3]   51.2 ± 0.4   -32.0 ± 0.3